[1,7] hydrogen shift, calculated reaction energy and barrier (gas phase, electronic energies; closed-shell steps only)

(reaction energy, barrier; kcal/mol)
- C=C1CC2=C1CN=C2Br → CC1=C2C=NC(Br)=C2C1: +5.0 ± 0.6, 66.6 ± 0.6
- Br[C@H]1C=CC2=CC=C[C@H]21 → BrC1CC=C2C=CC=C21: -4.6 ± 0.6, 79.2 ± 0.7
- C1=C[C@H]2C(=C1)C=C[C@H]2C1CCC1 → C1=CC2=CCC(C3CCC3)C2=C1: -6.0 ± 0.5, 79.9 ± 0.5
- FC(F)(F)O[C@H]1C=CC2=CC=C[C@H]21 → FC(F)(F)OC1CC=C2C=CC=C21: -5.6 ± 0.9, 80.0 ± 0.9
- FC[C@H]1C=CC2=CC=C[C@H]21 → FCC1CC=C2C=CC=C21: -5.6 ± 0.7, 80.9 ± 0.7
- ClC[C@H]1C=CC2=CC=C[C@@H]21 → ClCC1CC=C2C=CC=C21: -5.9 ± 0.7, 81.2 ± 0.7
- FC(F)(F)[C@H]1C=CC2=CC=C[C@H]21 → FC(F)(F)C1CC=C2C=CC=C21: -6.2 ± 0.8, 81.8 ± 0.9
- FC(F)[C@H]1C=CC2=CC=C[C@H]21 → FC(F)C1CC=C2C=CC=C21: -5.4 ± 0.8, 82.6 ± 0.8
- CC(C)[C@H]1C=CC2=CC=C[C@@H]21 → CC(C)C1=CC=C2C=CCC21: -1.2 ± 0.5, 83.3 ± 2.1
- CC[C@H]1C=CC2=CC=C[C@@H]21 → CCC1=CC=C2C=CCC21: -1.2 ± 0.4, 83.7 ± 2.1
- COC[C@H]1C=CC2=CC=C[C@@H]21 → COCC1=CC=C2C=CCC21: -1.1 ± 0.4, 83.8 ± 2.2
- ClC[C@H]1C=CC2=CC=C[C@@H]21 → ClCC1=CC=C2C=CCC21: -1.4 ± 0.7, 100.5 ± 0.9